Calculated reactions (gas phase, no zero-point energy; closed-shell steps only; ±0.6 kcal/mol)

product, barrier (kcal/mol)

CC/C(N)=C(\CC)[SiH2]C
CCC(=N)C(CC)[SiH2]C	59.0  ([1,3] hydrogen shift)
C.CCC(=N)C(=[SiH2])CC	61.8  (loss of methane)
CCC(=[NH2+])C(CC)[SiH-]C	64.7  ([1,2] hydrogen shift)
C/C=C(\[NH3+])[C-](CC)[SiH2]C	76.1  ([1,3] hydrogen shift)
CC.CCC(=C=N)[SiH2]C	104.0  (loss of ethane)